Computed reactions, easiest found (electronic energies, gas phase; products apart; closed-shell steps only; from a machine-learned potential)

# CC(=O)C(/C=C/[O-])CC=O

| product | barrier (kJ/mol) | reaction energy (kJ/mol) | kind |
|---|---|---|---|
| CC(=O)[C@]1(/C=C/[O-])C[C@H]1O | 258 ± 9 | +53 ± 2 |  |
| CC(=O)C(C=C=O)C[CH-]O | 259 ± 9 | +239 ± 9 | [1,6] hydrogen shift |

# CC(C)C1(Cl)CNC(=S)C1

| product | barrier (kJ/mol) | reaction energy (kJ/mol) | kind |
|---|---|---|---|
| CC(C)C1(Cl)CN=C(S)C1 | 176 ± 3 | +48 ± 3 | [1,3] hydrogen shift |
| CC(C)C1=CC(=S)NC1.Cl | 212 ± 3 | +57 ± 3 | loss of hydrogen chloride |
| CC(C)=C1CNC(=S)C1.Cl | 222 ± 3 | +71 ± 3 | loss of hydrogen chloride |
| CC(C)C1(Cl)C=C(S)NC1 | 269 ± 3 | +77 ± 3 | [1,3] hydrogen shift |
| CC(C)C1(Cl)C=C([S-])[NH2+]C1 | 345 ± 3 | +128 ± 3 | hydrogen shift |
| CC(C)C(Cl)(C=N)CC=S | 379 ± 3 | +135 ± 3 |  |
| C=CC.S=C1CC(Cl)CN1 | 464 ± 3 | +118 ± 3 | loss of propene |

# C[C@]1(O)C[C@H]1C(=O)N=S

| product | barrier (kJ/mol) | reaction energy (kJ/mol) | kind |
|---|---|---|---|
| CC(=O)C/C=C(\O)N=S | 49 ± 9 | -65 ± 9 |  |
| C[C@]12C[C@H]1C(=O)NSO2 | 167 ± 9 | -95 ± 9 |  |
| C=C(O)CC1C(=O)N1S | 177 ± 9 | +22 ± 9 |  |
| C[C@]12C[C@H]1[C@](O)(N=S)O2 | 265 ± 9 | +93 ± 9 |  |

# C=NC(F)=C=C(CN)OC

| product | barrier (kJ/mol) | reaction energy (kJ/mol) | kind |
|---|---|---|---|
| CO/C(CN)=C1\CN=C1F | 138 ± 3 | -58 ± 3 | ring closure (ring of 4) |
| COC/N=C(/F)C#CCN | 187 ± 3 | -19 ± 3 | [1,5] shift of a group |
| C[N-]C(F)=C=C(C=[NH2+])OC | 208 ± 3 | +64 ± 3 | [1,6] hydrogen shift |
| C=NC(F)C#CCN.C=O | 237 ± 3 | +66 ± 3 | loss of formaldehyde |
| C=N/C(F)=C(\C)C(=O)CN | 265 ± 3 | -171 ± 3 | [1,3] shift of a group |
| C=N.C=NC(F)C#COC | 266 ± 3 | +149 ± 3 |  |